Easiest reactions found, calculated (gas phase, electronic energies; products apart; machine-learned potential)

Start: CCN1CC#[N+][C-]1C
  C=C=N/C(C)=N/CC   barrier 61 ± 2 kJ/mol, ΔE = -88 ± 2 kJ/mol

Start: C/C(Cl)=C1\NC1=S
  C=C(Cl)C(N)=C=S   barrier 179 ± 2 kJ/mol, ΔE = -76 ± 2 kJ/mol
  C/C(Cl)=C/N=C=S   barrier 230 ± 2 kJ/mol, ΔE = -190 ± 2 kJ/mol
  C/C(Cl)=C1N=C\1S   barrier 235 ± 2 kJ/mol, ΔE = 9 ± 2 kJ/mol
  C=C(Cl)C1=C(S)N1   barrier 262 ± 2 kJ/mol, ΔE = 108 ± 2 kJ/mol
  CC(Cl)=C=NC=S   barrier 268 ± 2 kJ/mol, ΔE = -47 ± 2 kJ/mol
  C=C(Cl)C1=NC1=S.[H][H]   barrier 268 ± 2 kJ/mol, ΔE = 112 ± 2 kJ/mol
  CC1(Cl)S[C]C1=N   barrier 354 ± 9 kJ/mol, ΔE = 84 ± 2 kJ/mol

Start: O=C(F)C1CN1
  C=[NH+]/C=C(\[O-])F   barrier 173 ± 2 kJ/mol, ΔE = 27 ± 2 kJ/mol
  C=N/C=C(\O)F   barrier 275 ± 2 kJ/mol, ΔE = 36 ± 2 kJ/mol
  O[C@]1(F)[C@H]2CN21   barrier 289 ± 2 kJ/mol, ΔE = 144 ± 2 kJ/mol
  O/C(F)=C1\CN1   barrier 354 ± 2 kJ/mol, ΔE = 166 ± 2 kJ/mol
  O=C1NCC1F   barrier 373 ± 2 kJ/mol, ΔE = -11 ± 2 kJ/mol